Calculated barriers (gas phase, no zero-point energy; relative to separate molecules; closed-shell steps only; from a machine-learned potential, ±0.5 kcal/mol)

{"reactant": "CC1=NN(C)C(Cl)=C=N1", "reactions_kcal_mol": [{"product": "C/N=C(\\Cl)C#N.CC#N", "barrier": 18, "type": "retro-[4+2] cycloaddition"}, {"product": "C/N=N/C(C)=N\\C#CCl", "barrier": 37, "type": "ring opening"}]}


{"reactant": "COCP(C)C.O=CO", "reactions_kcal_mol": [{"product": "COCP(C)CC=O.O", "barrier": 82}, {"product": "COCC(O)OP(C)C", "barrier": 90}, {"product": "C.CP(C)COC(=O)O", "barrier": 94}, {"product": "CC=O.COCP(C)O", "barrier": 95}]}


{"reactant": "CC(=O)CCOCCCO", "reactions_kcal_mol": [{"product": "C=CC(C)=O.OCCCO", "barrier": 63}, {"product": "C/C(O)=C/COCCCO", "barrier": 69, "type": "[1,3] hydrogen shift"}, {"product": "C=C(O)CCOCCCO", "barrier": 69, "type": "[1,3] hydrogen shift"}, {"product": "C=CCOCCC(C)=O.O", "barrier": 71, "type": "loss of water"}, {"product": "C[C@@]1(O)CCO[C@@H]1CCO", "barrier": 81}, {"product": "C=C=O.CCOCCCO", "barrier": 91, "type": "loss of ketene"}, {"product": "C=O.CCOCCC(C)=O", "barrier": 93, "type": "loss of formaldehyde"}]}


{"reactant": "C=CC(=C)C.COCC(C)C", "reactions_kcal_mol": [{"product": "C=CC(C)(C)C(C)(C)COC", "barrier": 88, "type": "addition"}]}


{"reactant": "C#CCOC.[SiH4]", "reactions_kcal_mol": [{"product": "COC/C=C/[SiH3]", "barrier": 52, "type": "addition"}, {"product": "C=C([SiH3])COC", "barrier": 53, "type": "addition"}, {"product": "C.C#CCO[SiH3]", "barrier": 70}]}


{"reactant": "COC[N+](=O)[O-]", "reactions_kcal_mol": [{"product": "COCON=O", "barrier": 50, "type": "[1,2] shift of a group"}, {"product": "ON1COCO1", "barrier": 61}, {"product": "CO/C=[N+](\\[O-])O", "barrier": 67, "type": "[1,3] hydrogen shift"}, {"product": "C=[O+][CH2-].O=NO", "barrier": 71}, {"product": "C=O.CON=O", "barrier": 75, "type": "loss of formaldehyde"}]}


{"reactant": "N#Cc1ccc(COCC(=O)O)cc1", "reactions_kcal_mol": [{"product": "C=C(O)O.N#Cc1ccc(C=O)cc1", "barrier": 66}, {"product": "N#CC1=C[C@@H]2OC(=O)COC[C@H]2C=C1", "barrier": 79}]}


{"reactant": "COCOC(F)(F)F.F", "reactions_kcal_mol": [{"product": "COCF.OC(F)(F)F", "barrier": 29}, {"product": "C[OH+]CF.[O-]C(F)(F)F", "barrier": 67}, {"product": "CF.OCOC(F)(F)F", "barrier": 70}]}


{"reactant": "CC1(C=N)CS1.Nc1nc[nH]c1O", "reactions_kcal_mol": [{"product": "C[C@@]1([C@H](N)[C@@]2(N)N=CN=C2O)CS1", "barrier": 21, "type": "addition"}]}


{"reactant": "C=CO.COCC(C)(C)C", "reactions_kcal_mol": [{"product": "CO[C@@H]([C@H](C)O)C(C)(C)C", "barrier": 89, "type": "addition"}, {"product": "C=CCC(C)(C)COC.O", "barrier": 100}, {"product": "CC(C)(C)C/C=C\\O.CO", "barrier": 100}, {"product": "COCC(C)(C)CCCO", "barrier": 102, "type": "addition"}]}


{"reactant": "C=C(Cl)C1=CCN=C1", "reactions_kcal_mol": [{"product": "C=C(Cl)C1=CN=CC1", "barrier": 29, "type": "[1,5] hydrogen shift"}, {"product": "C=C(Cl)c1cc[nH]c1", "barrier": 36, "type": "[1,5] hydrogen shift"}, {"product": "ClC1=C2C=NCC2C1", "barrier": 52, "type": "ring closure (ring of 4)"}]}


{"reactant": "FCCOC[SiH3]", "reactions_kcal_mol": [{"product": "C[SiH2]OCCF", "barrier": 62}, {"product": "C=COC[SiH3].F", "barrier": 68, "type": "loss of hydrogen fluoride"}, {"product": "C=CF.OC[SiH3]", "barrier": 76}, {"product": "FC1COC[SiH2]1.[H][H]", "barrier": 82, "type": "loss of hydrogen"}]}